Lowest calculated barriers found (gas phase, electronic energies; products apart; closed-shell steps only; machine-learned potential, ±0.6 kcal/mol)

reactant: C=C/C=C/CC(N)CC
product: C=CCC=C.CCC=N
barrier: 56.3 kcal/mol
reaction energy: +24.0 kcal/mol

reactant: C=C/C=C/CC(N)CC
product: C=CC[C@@H]1C[C@H](CC)N1
barrier: 71.3 kcal/mol
reaction energy: +10.6 kcal/mol

reactant: CC=C=C1NC=NN1
product: C/C=C/c1ncn[nH]1
barrier: 32.3 kcal/mol
reaction energy: -48.4 kcal/mol

reactant: CC=C=C1NC=NN1
product: C/C=C/c1nnc[nH]1
barrier: 34.9 kcal/mol
reaction energy: -41.9 kcal/mol

reactant: CC=C=C1NC=NN1
product: CC=C=C1N[C]NN1
barrier: 64.4 kcal/mol
reaction energy: +27.3 kcal/mol